Calculated reactions, lowest barriers found (gas phase, no zero-point energy; products apart; machine-learned potential, ±0.7 kcal/mol)

Start: C=C(NC)[SiH](F)SC(C)=O
1. C=C(NC)[SiH](F)OC(C)=S; energy change -5.5 kcal/mol, activation energy 11.3 kcal/mol  ([1,3] shift of a group)
2. C=C(NC)[Si](F)=S.CC=O; energy change +21.9 kcal/mol, activation energy 48.1 kcal/mol  (loss of acetaldehyde)
3. C=C1N(C)[C@](C)(O)S[Si@@H]1F; energy change +0.3 kcal/mol, activation energy 59.1 kcal/mol
4. C/N=C(/C)[SiH](F)SC(C)=O; energy change +0.6 kcal/mol, activation energy 62.9 kcal/mol  ([1,3] hydrogen shift)
5. C=C(O)S[SiH](F)C(=C)NC; energy change +17.3 kcal/mol, activation energy 73.8 kcal/mol  ([1,3] hydrogen shift)